Lowest calculated barriers found (gas phase, electronic energies; relative to separate molecules; products apart, ions in contact; closed-shell steps only; machine-learned potential, ±3 kJ/mol)

Start: C1OC12CP2.CC1(Cl)BNO1
- CC1(Cl)[BH-]2N[O+]1C1(CO1)CP2: barrier 98 kJ/mol, energy change -14 kJ/mol

* * *

Start: CCN1CC(Cl)CN1C
- CCN1C(Cl)CCN1C: barrier 241 kJ/mol, energy change -21 kJ/mol
- CCN1C=CC[NH+]1C.[Cl-]: barrier 270 kJ/mol, energy change 39 kJ/mol
- CCN1CC=CN1C.Cl: barrier 272 kJ/mol, energy change 64 kJ/mol
- C=NCC(Cl)CNCC: barrier 273 kJ/mol, energy change -46 kJ/mol
- C/C=N/CC(Cl)CNC: barrier 286 kJ/mol, energy change -62 kJ/mol